Loss of hydrogen, calculated (gas phase, electronic energies; products apart, ions in contact; closed-shell steps only)

(reaction energy, barrier; kcal/mol)
N[C@@H]([C@@H](O)CO)C(N)(N)[SiH3] → N[C@H]1[C@H](CO)O[SiH2]C1(N)N.[H][H]: -8.5 ± 0.7, 44.0 ± 0.7
CCC(O)=[OH+] → C=CC(O)=[OH+].[H][H]: +37.3 ± 0.2, 80.8 ± 0.2
CC1=C(CCl)C1 → C=C1C/C1=C\Cl.[H][H]: +34.1 ± 0.4, 69.3 ± 0.4
CNC#CCOC(F)Cl → CN=C=C=COC(F)Cl.[H][H]: +34.9 ± 0.7, 89.9 ± 0.6
[BH3-][OH+]CC1CC1 → [BH2-]1[OH+]C1C1CC1.[H][H]: +21.9 ± 0.4, 74.5 ± 0.4
CNP(C)C → C=NP(C)C.[H][H]: +34.1 ± 0.3, 100.0 ± 2.0
[BH3-][OH+]CC1CC1 → BOCC1CC1.[H][H]: -11.7 ± 0.4, 27.4 ± 0.4
CC1=C(CCl)C1 → CC1=CC/1=C/Cl.[H][H]: +38.6 ± 0.4, 76.9 ± 0.4
C/C(=C/P)P(C)C → C=C(C=P)P(C)C.[H][H]: +32.5 ± 0.5, 73.3 ± 0.5
CSC(N)CCO → CSC(=N)CCO.[H][H]: +24.5 ± 0.5, 100.4 ± 0.5
CBC(=N)C(C)O → CB1OC(C)C1=N.[H][H]: -3.0 ± 0.5, 37.3 ± 0.5
OCC(F)N([SiH3])CO → OCN1[SiH2]OCC1F.[H][H]: -14.7 ± 0.6, 36.8 ± 0.6